Computed reactions, easiest found (gas phase, electronic energies; relative to separate molecules; machine-learned potential, ±0.6 kcal/mol)

reactant: CC(=O)/C=C/CCO.Cl
product: CC(O)(Cl)/C=C/CCO
reaction energy: -5.0 kcal/mol
barrier: 22.6 kcal/mol

reactant: CC(=O)/C=C/CCO.Cl
product: CC(=O)CC(Cl)CCO
reaction energy: -18.0 kcal/mol
barrier: 34.9 kcal/mol

reactant: CC(=O)/C=C/CCO.Cl
product: CC(=O)C(Cl)CCCO
reaction energy: -14.6 kcal/mol
barrier: 43.1 kcal/mol

reactant: C#N.CC(=O)/C=C/S
product: CC(=O)C(C=N)C=S
reaction energy: -4.0 kcal/mol
barrier: 24.5 kcal/mol

reactant: C#N.CC(=O)/C=C/S
product: CC1=CC(S)N=CO1
reaction energy: -13.8 kcal/mol
barrier: 28.8 kcal/mol

reactant: C#N.CC(=O)/C=C/S
product: C/C(O)=C/C(S)C#N
reaction energy: -13.5 kcal/mol
barrier: 31.6 kcal/mol

reactant: C#N.CC(=O)/C=C/S
product: C=NC(C=S)C(C)=O
reaction energy: 3.3 kcal/mol
barrier: 37.1 kcal/mol

reactant: C#N.CC(=O)/C=C/S
product: C=C(/C=C/S)OC=N
reaction energy: 4.5 kcal/mol
barrier: 38.5 kcal/mol

reactant: C#N.CC(=O)/C=C/S
product: CC1=CC(S)C=NO1
reaction energy: 16.8 kcal/mol
barrier: 43.0 kcal/mol

reactant: C#N.CC(=O)/C=C/S
product: CC(=O)/C=C/SC=N
reaction energy: -10.7 kcal/mol
barrier: 51.0 kcal/mol

reactant: C#C/C=C/C(C)=O.C#N
product: CC(=O)C1C=C=CC=N1
reaction energy: 4.5 kcal/mol
barrier: 31.5 kcal/mol

reactant: C#C/C=C/C(C)=O.C#N
product: CC(=O)C1C=C=CN=C1
reaction energy: 9.0 kcal/mol
barrier: 36.2 kcal/mol

reactant: C#C/C=C/C(C)=O.C#N
product: CC(=O)C=C=C=CC=N
reaction energy: -5.3 kcal/mol
barrier: 37.7 kcal/mol

reactant: C#C/C=C/C(C)=O.C#N
product: CC(=O)CC=C=CC#N
reaction energy: -26.8 kcal/mol
barrier: 45.5 kcal/mol

reactant: C#C/C=C/C(C)=O.C#N
product: C=C=CC(C#N)C(C)=O
reaction energy: -23.5 kcal/mol
barrier: 49.2 kcal/mol

reactant: C#C/C=C/C(C)=O.C#N
product: [C-]#[N+]C(=C)/C=C/C(C)=O
reaction energy: -22.9 kcal/mol
barrier: 66.2 kcal/mol

reactant: C#N.CC(=O)/C=C/CC#N
product: CC1=CC(CC#N)N=CO1
reaction energy: -17.2 kcal/mol
barrier: 27.3 kcal/mol

reactant: C#N.CC(=O)/C=C/CC#N
product: C/C(O)=C/C(C#N)CC#N
reaction energy: -16.3 kcal/mol
barrier: 32.4 kcal/mol

reactant: C#N.CC(=O)/C=C/CC#N
product: CC(=O)C(C=N)/C=C/C#N
reaction energy: -6.5 kcal/mol
barrier: 35.7 kcal/mol

reactant: C#N.CC(=O)/C=C/CC#N
product: CC(=C=CCC#N)OC=N
reaction energy: 18.8 kcal/mol
barrier: 52.0 kcal/mol

reactant: C#N.CC(=O)/C=C/CC#N
product: [C-]#[N+]/C=N\C(C=C)C(C)=O
reaction energy: 22.1 kcal/mol
barrier: 59.6 kcal/mol

reactant: C#N.CC(=O)/C=C/CCl
product: CC1=CC(CCl)N=CO1
reaction energy: -17.0 kcal/mol
barrier: 26.8 kcal/mol

reactant: C#N.CC(=O)/C=C/CCl
product: CC(=O)C(C=N)/C=C\Cl
reaction energy: -6.7 kcal/mol
barrier: 35.9 kcal/mol

reactant: C#N.CC(=O)/C=C/CCl
product: CC(=O)C(C=N)/C=C/Cl
reaction energy: -5.6 kcal/mol
barrier: 36.1 kcal/mol

reactant: C#N.CC(=O)/C=C/CCl
product: C=C(/C=C/CCl)OC=N
reaction energy: 3.4 kcal/mol
barrier: 38.5 kcal/mol

reactant: C#N.CC(=O)/C=C/CCl
product: CC1=CC(CCl)C=NO1
reaction energy: 15.8 kcal/mol
barrier: 38.7 kcal/mol

reactant: C#N.CC(=O)/C=C/CCl
product: C=NC(/C=C/Cl)C(C)=O
reaction energy: 1.1 kcal/mol
barrier: 44.3 kcal/mol

reactant: C#N.CC(=O)/C=C/CCl
product: CC(=C=CCCl)OC=N
reaction energy: 18.1 kcal/mol
barrier: 52.5 kcal/mol

reactant: C#N.CC(=O)/C=C/CCl
product: C=NOC(=C)/C=C/CCl
reaction energy: 37.4 kcal/mol
barrier: 63.3 kcal/mol

reactant: C#N.CC(=O)/C=C/CCl
product: O=C1CN=CC(CCl)C1
reaction energy: -20.4 kcal/mol
barrier: 93.4 kcal/mol

reactant: C#N.C=CC(=O)CS(C)=O
product: CS(=O)CC1=CCN=CO1
reaction energy: -14.7 kcal/mol
barrier: 27.4 kcal/mol

reactant: C#N.C=CC(=O)CS(C)=O
product: C=CC(=O)C[S+]([CH2-])OC=N
reaction energy: 16.0 kcal/mol
barrier: 53.9 kcal/mol

reactant: C#N.C=CC(=O)CS(C)=O
product: C=CC(=O)C[S+]([CH2-])ON=C
reaction energy: 55.8 kcal/mol
barrier: 93.8 kcal/mol